Lowest calculated barriers found (gas phase, electronic energies; reactants and products apart; closed-shell steps only; machine-learned potential)

Reactions of C#C/N=C/C.NOc1nc(=O)oo1

| product | barrier (kcal/mol) | reaction energy (kcal/mol) | kind |
|---|---|---|---|
| C[C@@H]1N=C=C[C@]2(ON)OOC(=O)N12 | 30.1 ± 0.9 | -9.4 ± 0.9 | [4+2] cycloaddition |
| C[C@@H]1N=C=C[C@@]2(N=C(ON)OO2)O1 | 37.4 ± 0.9 | 10.7 ± 0.9 | [4+2] cycloaddition |


Reactions of C[Si](C)(O)/C(=N/N)C(O)=S

| product | barrier (kcal/mol) | reaction energy (kcal/mol) | kind |
|---|---|---|---|
| C[Si](C)(O)/C(=N/N)C(=O)S | 28.0 ± 0.7 | -1.7 ± 0.7 | [1,3] hydrogen shift |
| C[Si](C)(O)C(=C=S)N=N.O | 43.8 ± 0.7 | 30.6 ± 0.7 | loss of water |
| C[Si](C)(O)C1=NNC1(O)S | 52.5 ± 0.7 | 27.0 ± 0.7 |  |
| C.C[Si](=O)/C(=N/N)C(O)=S | 67.7 ± 0.7 | 41.4 ± 0.7 | loss of methane |


Reactions of C#C[C@@H]1NN[C@H]1C=O

| product | barrier (kcal/mol) | reaction energy (kcal/mol) | kind |
|---|---|---|---|
| C#C/C=[NH+]\N/C=C\[O-] | 40.5 ± 0.6 | 21.0 ± 0.6 | ring opening |
| C#C/C=N\N/C=C\O | 40.9 ± 0.6 | -15.4 ± 0.6 |  |
| C#CC=N.N=CC=O | 49.9 ± 2.1 | -12.8 ± 0.6 | retro-[2+2] cycloaddition |
| C1=CNN/C=C/OC=1 | 57.5 ± 0.6 | 26.3 ± 0.6 | [3,3] sigmatropic shift |
| C1=COCC2NNC=12 | 75.5 ± 0.6 | 18.2 ± 0.6 |  |


Reactions of C=C(C#N)CC.OC1=NCC1Br

| product | barrier (kcal/mol) | reaction energy (kcal/mol) | kind |
|---|---|---|---|
| C=C(CC)C(=N)N1CC(Br)=C1O | 44.3 ± 0.8 | -0.6 ± 0.8 | addition |